Calculated reaction energies (electronic energies, gas phase; relative to separate molecules; products apart, ions in contact; closed-shell steps only; from a machine-learned potential)

**C#CC1(C)CC1.C=C(N)C(Cl)Cl**

| product | reaction energy (kcal/mol) |
|---|---|
| C=C(CC(=N)C(Cl)Cl)C1(C)CC1 | -40.0 ± 0.8 |
| CC1(/C=C/CC(=N)C(Cl)Cl)CC1 | -38.7 ± 0.8 |
| CC1(/C=C/CC(N)=C(Cl)Cl)CC1 | -37.3 ± 0.8 |

**C[C@H]1C[C@H]2CC[C@]1(O)S2**

| product | reaction energy (kcal/mol) |
|---|---|
| C[C@H]1C[C@H](S)CCC1=O | -2.8 ± 0.6 |
| CCCC1CCC(=O)S1 | -8.1 ± 0.6 |

**C=C(C)C(C)C(C)(O)O**

| product | reaction energy (kcal/mol) |
|---|---|
| CC(=O)O.CC=C(C)C | -1.4 ± 0.4 |
| C=C(C)C(C)C(C)=O.O | 8.4 ± 0.4 |
| C[C@H]1C(C)(C)O[C@]1(C)O | 3.4 ± 0.4 |
| C=C(C)C(C)C(=C)O.O | 20.7 ± 0.4 |
| C=C(C)/C(C)=C(/C)O.O | 21.4 ± 0.4 |
| C=C(C)CC.CC(=O)O | -0.4 ± 0.4 |
| C.C=C(C)C(C)C(=O)O | -2.1 ± 0.4 |

**C=C/C=C(/C)OC(C)(C)N=O**

| product | reaction energy (kcal/mol) |
|---|---|
| C=CC(ON=C(C)C)C(C)=O | -22.6 ± 0.8 |
| C=C/C=C(/C)[O-].CC(C)=[N+]=O | 21.4 ± 2.1 |
| C=C=CC=C.CC(C)(O)N=O | 26.9 ± 0.8 |

**CC/C=C/CN[N+](=O)[O-]**

| product | reaction energy (kcal/mol) |
|---|---|
| CC/C=C/C/N=[N+](\[O-])O | 8.3 ± 0.6 |
| CC/C=C/C=N.O=NO | -1.9 ± 0.6 |

**C/C=N/C(=O)ONC**

| product | reaction energy (kcal/mol) |
|---|---|
| CC1N=C([O-])O[NH+]1C | 10.2 ± 0.6 |
| C/C=N/C(=O)O.C=N | -20.1 ± 0.6 |
| CCN=C=O.CN=O | 21.1 ± 0.6 |
| C/C=N/C(=O)OCN | -36.7 ± 0.6 |

**N[C@H]1CC[C@@H]1C(F)=S**

| product | reaction energy (kcal/mol) |
|---|---|
| [NH2+]=CCC/C=C(\F)[S-] | 22.9 ± 0.6 |
| NC1CC/C1=C(\F)S | 11.5 ± 0.6 |
| F.NC1CCC1=C=S | 22.9 ± 0.6 |
| FC(=S)C1C=CC1.N | 22.7 ± 0.6 |
| CCC(C=N)C(F)=S | -5.0 ± 0.6 |

**CC(C)(C)C/C=C\CC(=O)N=[N+]=[N-]**

| product | reaction energy (kcal/mol) |
|---|---|
| CC(C)(C)C/C=C\CN=C=O.N#N | -51.3 ± 0.9 |

**CSCC(P)C(C)C**

| product | reaction energy (kcal/mol) |
|---|---|
| C=C(P)C(C)C.CS | 20.6 ± 0.6 |
| CC(C)C=P.CSC | 20.6 ± 0.6 |
| CCC.CSCC=P | 20.3 ± 0.6 |

**C=C1OCN1C(C)C**

| product | reaction energy (kcal/mol) |
|---|---|
| C=C([O-])[N+](=C)C(C)C | 4.2 ± 0.6 |
| C=C=O.C=NC(C)C | 3.3 ± 0.6 |
| C=C=NC(C)C.C=O | 14.1 ± 0.6 |

**C=C1CC(P)CO1**

| product | reaction energy (kcal/mol) |
|---|---|
| C=C1CC2C[PH2]2O1 | 30.7 ± 0.5 |
| C=C(O)CC(=C)P | 8.5 ± 0.5 |
| C[C@]12C[C@@]1(P)CO2 | 30.3 ± 0.5 |

**CCOC(CC(C)=O)=C1CC1**

| product | reaction energy (kcal/mol) |
|---|---|
| CC(=O)C=C=C1CC1.CCO | 28.4 ± 0.5 |